Calculated reactions (gas phase, electronic energies; products apart; ±1.8 kJ/mol)

reactant: O=[C:1]=[CH:2]C[C@@H]1CC[C@@H]1[OH:3]
product: O=[C:1]1[CH2:2]C[C@@H]2CC[C@@H]2[O:3]1
bonds: broken O3-H4; formed C1-O3, C2-H4
reaction energy: -132 kJ/mol
barrier: 186 kJ/mol

reactant: O=C=CC[C@H]1C[CH2:1][C@H:2]1[OH:3]
product: O=C=CCC1C[CH:1]=[CH:2]1.[OH2:3]
bonds: broken C1-H4, C2-O3; formed O3-H4
reaction energy: +74 kJ/mol
barrier: 315 kJ/mol

reactant: O=C=CC[C@H]1C[CH2:1][C@H:2]1[OH:3]
product: O=C=CCC(C[CH3:1])[CH:2]=[O:3]
bonds: broken C1-C2, O3-H4; formed C1-H4
reaction energy: -57 kJ/mol
barrier: 318 kJ/mol

reactant: O=C=CC[C@H:1]1CC[C@H:2]1[OH:3]
product: O=C=CC[CH2:1]CC[CH:2]=[O:3]
bonds: broken C1-C2, O3-H4; formed C1-H4
reaction energy: -51 kJ/mol
barrier: 322 kJ/mol

---

reactant: C[N:1]1C=[N+](N)[B:2]1[O-]
product: C/[N:1]=C/N(N)[B:2]=O
bonds: broken N1-B2
reaction energy: -23 kJ/mol
barrier: 8 kJ/mol

---

reactant: CC(C)=CC(=[CH2:1])[S:2][CH2:3][OH:4]
product: CC(C)=CC([CH3:1])=[S:2].[CH2:3]=[O:4]
bonds: broken S2-C3, O4-H5; formed C1-H5
reaction energy: +63 kJ/mol
barrier: 141 kJ/mol

reactant: C=[C:1](C=[C:2](C)C)[S:3][CH2:4]O
product: C=[C:1]=C[CH:2](C)C.O[CH:4]=[S:3]
bonds: broken C1-S3, C4-H5; formed C2-H5
reaction energy: +99 kJ/mol
barrier: 213 kJ/mol

reactant: C=C(C=C(C)C)[S:1][CH2:2][OH:3]
product: C=C(C=C(C)C)[SH:1].[CH2:2]=[O:3]
bonds: broken S1-C2, O3-H4; formed S1-H4
reaction energy: +79 kJ/mol
barrier: 224 kJ/mol